Isomers by computed energy, kJ/mol (electronic energies, gas phase; best shapes found; machine-learned potential, ±3 kJ/mol)

CC1=CCCCC(=O)C1O  0
C=C[C@]1(O)CC=C(C)[C@H]1O  54
C=CC(=O)[C@H](O)[C@@H](C)C=C  82
C[C@H]1[C@H]2CCC=C(O2)[C@@H]1O  127
C[C@@H]1[C@@H](O)C2=CCC[C@@H]1O2  131

CC(=N)[C@@H](C)[C@H](C)[C@H](C)Cl  0
CC[C@H](CC(C)=N)[C@H](C)Cl  7
C[C@H]1[C@@H]([C@H](C)Cl)C[C@@]1(C)N  36

BOC(OC)OCC(F)F  0
[BH3-]O/C(OCC(F)F)=[O+]\C  91
[BH3-][OH+]C1(OC)OCC1(F)F  208

CC(CCOPO)C(N)(F)F  0
CC(CCO)C(F)(F)NPO  38
C[C@H]([C@H](CO)PO)C(N)(F)F  60

C[C@@]1(O)CC[C@@H](S)C1  0
C[C@H]1C[C@H](S)C[C@H]1O  10
C[C@@H](S)C[C@H](C)C=O  36
CC(C)C(O)CC=S  67
C[C@@H](O)[C@@H](C)CC=S  70

C=C(B(C)OC)[SiH](O)NN  0
C=C([SiH2]OCNN)B(C)O  78
C=C([SiH2]O)B(C)OCNN  79

CCC1(Br)NCCC1=N  0
CCC(Br)NCCC#N  5
C=NC(Br)(CC)C(=C)N  96
CC[C@]1(Br)N2CC[C@]21N  158

CC(Cl)C#CC(=O)CBr  0
C[C@H](Cl)C#C[C@H](Br)C=O  20
CC(Cl)=C=C=C(Br)CO  72
C[C@H](Cl)C#C[C@@]1(Br)CO1  109
CC(Cl)C1=C=C(Br)CO1  130

CO[C@]1(C)CS[C@@H](C)C1(C)C  0
C=C(CSC(C)C(C)C)OC  76
C=CC(C)(C)C(C)(CS)OC  107

Cc1nnc[nH]1  0
CC1=NCN=N1  85
C=C1NC=NN1  98
CC1N=CN=N1  100